Computed reactions and their energies (gas phase, electronic energies; products apart, ions in contact; closed-shell steps only; ±0.8 kcal/mol)

From CN(C)COC(=N)C[SiH3]
→ CN(C)CO/C(N)=C/[SiH3]: ΔE = 7 kcal/mol  ([1,3] hydrogen shift)
→ CN(C)CO.N#CC[SiH3]: ΔE = 9 kcal/mol
→ CN(C)C=O.N=CC[SiH3]: ΔE = 2 kcal/mol
→ CN(C)CO.N=C=C[SiH3]: ΔE = 30 kcal/mol
→ CN(C)C=O.N[C]C[SiH3]: ΔE = 34 kcal/mol
→ C=NC.COC(=N)C[SiH3]: ΔE = 17 kcal/mol
→ CN(C)COC#N.C[SiH3]: ΔE = 22 kcal/mol
From CCOC(=N)Cc1ccccc1
→ C=C.NC(=O)Cc1ccccc1: ΔE = 7 kcal/mol  (loss of ethylene)
→ CCO.N#CCc1ccccc1: ΔE = 14 kcal/mol  (loss of ethanol)
→ CC=O.N=CCc1ccccc1: ΔE = 22 kcal/mol  (loss of acetaldehyde)
→ CCOC#N.Cc1ccccc1: ΔE = 28 kcal/mol
From COC(=N)Cc1ccc(F)cc1
→ CO.N#CCc1ccc(F)cc1: ΔE = 15 kcal/mol  (loss of methanol)
→ CO/C(N)=C\c1ccc(F)cc1: ΔE = 12 kcal/mol  ([1,3] hydrogen shift)
→ CO/C(N)=C/c1ccc(F)cc1: ΔE = 9 kcal/mol  ([1,3] hydrogen shift)
→ C=O.N=CCc1ccc(F)cc1: ΔE = 28 kcal/mol  (loss of formaldehyde)
→ CO[C@@H]1C=C2C=CC(F)=C[C@H]2N1: ΔE = 38 kcal/mol
→ COC#N.Cc1ccc(F)cc1: ΔE = 29 kcal/mol
→ COC1=N[C@@H]2C=C(F)C=C[C@H]2C1: ΔE = 28 kcal/mol
From CC(C)CC(=N)OCOC(F)(F)F
→ CC(C)CC#N.OCOC(F)(F)F: ΔE = 6 kcal/mol
→ CC(C)/C=C(/N)OCOC(F)(F)F: ΔE = 11 kcal/mol  ([1,3] hydrogen shift)
→ CC(C)CC(=O)NCOC(F)(F)F: ΔE = -18 kcal/mol  ([1,3] shift of a group)
From CC(C)COC(=N)CCCl
→ C=C(C)C.NC(=O)CCCl: ΔE = 1 kcal/mol
→ C=CC(=N)OCC(C)C.Cl: ΔE = 19 kcal/mol  (loss of hydrogen chloride)
→ CC(C)CO.N#CCCCl: ΔE = 14 kcal/mol
→ C=C(C)C.N=C(O)CCCl: ΔE = 13 kcal/mol
→ CC(C)CO.N=C=CCCl: ΔE = 39 kcal/mol
From N=C(Cc1cccs1)OCC=O
→ N#CCc1cccs1.O=CCO: ΔE = 11 kcal/mol
→ C=O.C=O.N#CCc1cccs1: ΔE = 38 kcal/mol
→ CO/C(Cc1cccs1)=N\C=O: ΔE = 1 kcal/mol
→ Cc1cccs1.N#COCC=O: ΔE = 31 kcal/mol
From COC(=N)CCN
→ CNC(=O)CCN: ΔE = -18 kcal/mol  ([1,3] shift of a group)
→ C=CC(=N)OC.N: ΔE = 14 kcal/mol  (loss of ammonia)
→ CO.N#CCCN: ΔE = 12 kcal/mol  (loss of methanol)
→ CO.N=C1CCN1: ΔE = 28 kcal/mol  (loss of methanol)
→ COC1(N)CCN1: ΔE = 17 kcal/mol
→ CCN.COC#N: ΔE = 29 kcal/mol
→ C=N.COC(C)=N: ΔE = 21 kcal/mol
From CN(C)COC(=N)C[N+](=O)[O-]
→ C[N+]1(C)COC(=N)C1.O=N[O-]: ΔE = 19 kcal/mol
→ CN(C)COC(=N)/C=[N+](\[O-])O: ΔE = 8 kcal/mol  ([1,3] hydrogen shift)
→ CN(C)COC(=N)CON=O: ΔE = 0 kcal/mol  ([1,2] shift of a group)
→ CN(C)CO.N#CC[N+](=O)[O-]: ΔE = 15 kcal/mol